[R]CC#N with methyl vinyl ether (addition): computed barriers for 12 substituents R (gas phase, no zero-point energy; relative to separate molecules; lowest routes found; ±0.7 kcal/mol)

R = oxiranyl: C=COC.N#CCC1CO1 → CO[C@@H](C)N=C=C[C@H]1CO1

| R | barrier relative to R = H (kcal/mol) | reaction energy (kcal/mol) |
|---|---|---|
| dimethylphosphino | -4.4 | 2.5 |
| oxiranyl | -3.3 | 3.4 |
| hydroxy | 1.8 | 6.9 |
| cyano | -12.8 | -5.0 |
| benzyl | -0.9 | 4.5 |
| dimethylamino | -1.3 | 6.0 |
| methoxy | 0.2 | 6.5 |
| acetoxy | -0.8 | 6.3 |
| chloromethyl | -3.3 | 4.0 |
| silyl | -6.5 | -0.9 |
| methoxymethyl | -0.6 | 4.9 |
| H | 0.0 | 6.4 |
(R = H: 41.4 kcal/mol)